Easiest reactions found, calculated (electronic energies, gas phase; products apart)

reactant: CNC(=N)CCCl
product: C/N=C(/N)CCCl
reaction energy: 12 ± 2 kJ/mol
barrier: 198 ± 2 kJ/mol

reactant: CNC(=N)CCCl
product: C=CC(=N)NC.Cl
reaction energy: 75 ± 2 kJ/mol
barrier: 245 ± 2 kJ/mol

reactant: CNC(=N)CCCl
product: CN.N#CCCCl
reaction energy: 64 ± 2 kJ/mol
barrier: 277 ± 2 kJ/mol

reactant: CNC(=N)CCCl
product: C[NH2+]/C([NH-])=C/CCl
reaction energy: 186 ± 2 kJ/mol
barrier: 286 ± 2 kJ/mol

reactant: CNC(=N)CCCl
product: CNC(=N)C(C)Cl
reaction energy: -5 ± 2 kJ/mol
barrier: 337 ± 2 kJ/mol

reactant: CNC(=N)CCCl
product: CCCl.CN=C=N
reaction energy: 96 ± 2 kJ/mol
barrier: 404 ± 2 kJ/mol

reactant: CNC(=N)CCCl
product: CCCl.CNC#N
reaction energy: 81 ± 2 kJ/mol
barrier: 448 ± 2 kJ/mol

reactant: NC(O)(O)[C@@]12CC[C@@H]1C2
product: N.O=C(O)[C@@]12CC[C@@H]1C2
reaction energy: -23 ± 3 kJ/mol
barrier: 148 ± 3 kJ/mol

reactant: NC(O)(O)[C@@]12CC[C@@H]1C2
product: NC(=O)[C@@]12CC[C@@H]1C2.O
reaction energy: -23 ± 3 kJ/mol
barrier: 149 ± 3 kJ/mol

reactant: NC(O)(O)[C@@]12CC[C@@H]1C2
product: N=C(O)[C@@]12CC[C@@H]1C2.O
reaction energy: 42 ± 3 kJ/mol
barrier: 208 ± 3 kJ/mol

reactant: NC(O)(O)[C@@]12CC[C@@H]1C2
product: C=CCC(=C)C(N)(O)O
reaction energy: -34 ± 3 kJ/mol
barrier: 279 ± 9 kJ/mol

reactant: NC(O)(O)[C@@]12CC[C@@H]1C2
product: C1C[C@H]2C[C@@H]12.NC(=O)O
reaction energy: -24 ± 3 kJ/mol
barrier: 294 ± 3 kJ/mol

reactant: C=CC#CC(C)(N)F
product: C=CC#CC(=C)N.F
reaction energy: 62 ± 2 kJ/mol
barrier: 189 ± 2 kJ/mol

reactant: C=CC#CC(C)(N)F
product: CC(N)=C=C=CCF
reaction energy: 42 ± 2 kJ/mol
barrier: 244 ± 3 kJ/mol

reactant: C=CC#CC(C)(N)F
product: CC1(F)[C-]=C=CC[NH2+]1
reaction energy: 276 ± 2 kJ/mol
barrier: 302 ± 2 kJ/mol

reactant: C=CC#CC(C)(N)F
product: CC=C=C1NC1(C)F
reaction energy: 101 ± 2 kJ/mol
barrier: 332 ± 3 kJ/mol